Isomers by computed energy, kcal/mol (electronic energies, gas phase; best shapes found; ±0.6 kcal/mol)

| isomer | energy |
|---|---|
| C/C(N)=C/C(O)=C/Cl | 0.0 |
| CC(N)(C=C=O)CCl | 4.4 |
| C[C@@]1(N)CC(=O)[C@@H]1Cl | 4.5 |
| C=C(O)C(Cl)C(C)=N | 6.5 |
| C/C(N)=C\C(O)=C/Cl | 7.9 |
| C[C@@]1(N)C=C(O)[C@@H]1Cl | 14.7 |